Easiest reactions found, calculated (electronic energies, gas phase; reactants and products apart; ±2 kJ/mol)

reactant: FC1=NNN1.OC12CN1N2
product: FC1=NNN1.O=C1CNN1
barrier: 88 kJ/mol
reaction energy: -171 kJ/mol

reactant: FC1=NNN1.OC12CN1N2
product: FC1(OC23CN2N3)NNN1
barrier: 151 kJ/mol
reaction energy: -45 kJ/mol

reactant: CCC(S)=C=C(C)N
product: CCC([S-])=C=C(C)[NH3+]
barrier: 133 kJ/mol
reaction energy: +122 kJ/mol

reactant: CCC(S)=C=C(C)N
product: CCC(=S)/C=C(/C)N
barrier: 154 kJ/mol
reaction energy: -131 kJ/mol

reactant: CCC(S)=C=C(C)N
product: C=C.CC(N)C#CS
barrier: 265 kJ/mol
reaction energy: +142 kJ/mol

reactant: CCC(S)=C=C(C)N
product: CC.CC(N)=C=C=S
barrier: 325 kJ/mol
reaction energy: +38 kJ/mol

reactant: CCC(S)=C=C(C)N
product: C.CCC(=S)C#CN
barrier: 330 kJ/mol
reaction energy: +78 kJ/mol

reactant: CCC(S)=C=C(C)N
product: C.C/C=C(\S)C#CN
barrier: 382 kJ/mol
reaction energy: +100 kJ/mol